Easiest reactions found, calculated (electronic energies, gas phase; products apart; closed-shell steps only; machine-learned potential, ±0.6 kcal/mol)

# C=CC(O)N(C)OC

| product | barrier (kcal/mol) | reaction energy (kcal/mol) | kind |
|---|---|---|---|
| C/C=C/O.C=NOC | 53.1 | 11.4 |  |
| C=CN(C)C=O.CO | 60.0 | -37.4 | loss of methanol |
| C=CC(O)N=C.CO | 61.2 | -12.6 | loss of methanol |
| CON(C)[C@@H]1O[C@H]1C | 73.5 | 10.6 |  |
| C=CC=O.CNOC | 74.3 | 14.9 |  |

# C/C(C=O)=C1\CNCON1C

| product | barrier (kcal/mol) | reaction energy (kcal/mol) | kind |
|---|---|---|---|
| C/C(=C\O)C1=CNCON1C | 82.2 | 3.9 | [1,5] hydrogen shift |